Computed reactions and their energies (electronic energies, gas phase; reactants and products apart; closed-shell steps only)

N=C(N)CF.NC[SiH]1CO1
1. N=C(CF)N[SiH](CN)CO; ΔE = -34.1 ± 0.7 kcal/mol
2. N=C(CF)CO[SiH](N)CN; ΔE = -58.7 ± 0.7 kcal/mol
3. C[Si]([O-])(CN)NC(=[NH2+])CF; ΔE = -72.1 ± 0.7 kcal/mol

* * *

COC/C=C/C#[N+][B-](F)(F)F
1. C=CCC#[N+][B-](F)(F)F.C=O; ΔE = 12.3 ± 0.8 kcal/mol
2. C=[O+]CCC=C=N[B-](F)(F)F; ΔE = 59.5 ± 2.1 kcal/mol
3. C=CC(C#[N+][B-](F)(F)F)OC; ΔE = 6.6 ± 0.8 kcal/mol
4. C=C=CC#[N+][B-](F)(F)F.CO; ΔE = 30.6 ± 0.8 kcal/mol
5. C.FB(F)F.N#C/C=C/C=O; ΔE = 7.7 ± 0.8 kcal/mol

* * *

Nc1nc(=O)[nH]cc1C1CC1
1. Nc1nc(O)ncc1C1CC1; ΔE = -0.7 ± 0.8 kcal/mol
2. N=c1[nH]c(=O)[nH]cc1C1CC1; ΔE = 0.6 ± 0.8 kcal/mol
3. N=C1N=C([O-])[NH+]=CC1C1CC1; ΔE = 43.3 ± 0.8 kcal/mol

* * *

CC1CN=CCC(O)=C1O
1. C[C@H]1CN=CCC(=O)[C@@H]1O; ΔE = -10.1 ± 0.7 kcal/mol
2. C[C@H]1CN=CCC(=O)[C@H]1O; ΔE = -9.3 ± 0.7 kcal/mol
3. C[C@H]1CN2CC=C(O)[C@@]12O; ΔE = 6.8 ± 0.7 kcal/mol
4. CC1=C(O)C(=O)CC=NC1.[H][H]; ΔE = 16.4 ± 0.7 kcal/mol
5. C[C@H]1C=N[C@@H]2C[C@@H](O)[C@]12O; ΔE = 3.2 ± 0.7 kcal/mol
6. C[C@H]1C=N[C@@H]2C[C@]2(O)[C@H]1O; ΔE = 8.2 ± 0.7 kcal/mol
7. CC1=C=C(O)CC=NC1.O; ΔE = 42.6 ± 0.7 kcal/mol
8. C/C=N\CC(C)C(O)=C=O; ΔE = 20.5 ± 0.7 kcal/mol